Calculated reactions and barriers (electronic energies, gas phase; machine-learned potential, ±3 kJ/mol)

CC#COC1=[N:1]C[CH2:2]N=C1C>>CC#COC1=C(C)N=[CH:2]C[NH:1]1
broken C2–H3; formed N1–H3
activation energy 228 kJ/mol, ΔE 45 kJ/mol

CC#COC1=NCC[N:1]=C1[CH3:2]>>CC#COC1=NCC[NH:1]C1=[CH2:2]
broken C2–H3; formed N1–H3
activation energy 291 kJ/mol, ΔE 19 kJ/mol